Computed reactant, transition state and product (gas phase, electronic energies; ±0.03 eV)

FCSN=S → FC[N+](=S)[S-] ([1,2] shift of a group)

Start (Å)
F 1.021 0.149 1.966
C 0.207 -0.279 0.952
S 0.453 0.864 -0.440
N -0.606 0.107 -1.462
S -0.822 0.688 -2.927
H -0.830 -0.241 1.273
H 0.493 -1.282 0.650

Saddle point (Å), 2.51 eV above the start
F 0.892 -1.082 1.576
C 0.720 -0.485 0.390
S -1.561 0.118 0.741
N -0.719 0.461 -0.619
S -1.223 1.229 -1.912
H 0.759 -1.206 -0.412
H 1.306 0.418 0.328

Product (Å), -0.14 eV from the start
F 0.803 -0.918 1.281
C 0.663 -0.323 0.078
S -1.815 0.046 1.088
N -0.722 0.224 -0.098
S -0.924 0.958 -1.545
H 0.819 -1.050 -0.713
H 1.347 0.517 0.002

Changing bonds at start, saddle and product (Å; atoms numbered as listed): C2-S3 1.82, 2.39, 2.70; C2-N4 2.58, 2.00, 1.50


C=CC(=C\C(O)[SiH3])/N=N/CS → O/C=C/C(=C\C[SiH3])/N=N/CS ([1,5] shift of a group)

Start (Å)
C -1.138 -2.240 1.013
C -0.825 -0.984 1.342
C -0.558 0.085 0.383
C 0.110 -0.015 -0.779
C 0.748 -1.225 -1.379
O 1.521 -0.726 -2.483
Si 1.899 -2.200 -0.195
N -0.960 1.368 0.872
N -1.368 2.151 -0.005
C -1.659 3.468 0.560
S -0.358 4.629 0.097
H -1.310 -2.988 1.772
H -1.255 -2.546 -0.018
H -0.784 -0.692 2.385
H 0.256 0.894 -1.351
H -0.026 -1.900 -1.765
H 2.120 -1.414 -2.778
H 1.345 -3.492 0.247
H 3.092 -2.493 -1.024
H 2.293 -1.385 0.966
H -2.567 3.844 0.093
H -1.770 3.415 1.641
H 0.582 4.081 0.875

Saddle point (Å), 0.82 eV above the start
C -0.302 -2.228 0.920
C -0.592 -0.897 1.214
C -0.685 0.117 0.257
C -0.179 -0.032 -1.022
C 0.257 -1.247 -1.603
O 0.897 -1.038 -2.823
Si 1.673 -2.058 -0.152
N -1.024 1.396 0.786
N -1.233 2.273 -0.071
C -1.550 3.562 0.561
S -0.104 4.334 1.317
H -0.126 -2.884 1.763
H -0.798 -2.714 0.092
H -0.586 -0.564 2.246
H 0.057 0.874 -1.569
H -0.442 -2.080 -1.627
H 1.556 -1.729 -2.936
H 2.016 -3.259 0.657
H 2.469 -2.400 -1.376
H 2.267 -0.864 0.473
H -1.884 4.242 -0.215
H -2.335 3.422 1.301
H 0.035 3.409 2.274

Product (Å), -0.54 eV from the start
C 0.052 -2.291 0.919
C -0.561 -0.937 1.091
C -0.497 0.105 0.238
C 0.142 0.120 -1.078
C -0.018 -0.869 -1.957
O 0.602 -0.848 -3.167
Si 1.860 -2.313 0.352
N -1.084 1.294 0.751
N -0.991 2.282 -0.007
C -1.567 3.470 0.617
S -0.249 4.540 1.230
H 0.013 -2.813 1.877
H -0.529 -2.910 0.231
H -1.090 -0.738 2.016
H 0.729 0.985 -1.354
H -0.657 -1.722 -1.760
H 0.358 -1.629 -3.662
H 2.569 -3.323 1.166
H 1.999 -2.713 -1.062
H 2.492 -1.000 0.563
H -2.077 4.047 -0.151
H -2.251 3.197 1.419
H 0.148 3.705 2.197

Bond lengths, start to saddle to product (Å; atoms in order): C5-Si7 1.92, 2.18, 3.31; C1-Si7 3.27, 2.25, 1.90


CC(O)(Cl)CCC=N → C.N=CCCC(=O)Cl (loss of methane)

Start (Å)
C 1.484 -1.495 1.330
C 0.585 -0.306 1.065
O 1.219 0.900 1.327
Cl -0.858 -0.476 2.182
C 0.089 -0.262 -0.368
C -0.824 0.918 -0.684
C -1.095 0.994 -2.156
N -2.217 0.871 -2.744
H 1.801 -1.505 2.372
H 2.360 -1.422 0.687
H 0.959 -2.424 1.121
H 1.564 0.877 2.224
H 0.982 -0.213 -0.997
H -0.418 -1.202 -0.588
H -1.764 0.827 -0.139
H -0.336 1.838 -0.361
H -0.224 1.160 -2.793
H -2.955 0.719 -2.054

Saddle point (Å), 3.86 eV above the start
C 1.703 -1.347 1.480
C 0.427 0.032 1.149
O 0.975 1.149 1.516
Cl -0.945 -0.562 2.215
C 0.074 -0.172 -0.308
C -0.897 0.928 -0.738
C -1.109 0.892 -2.222
N -2.206 0.721 -2.840
H 1.984 -1.473 2.526
H 2.556 -1.312 0.805
H 1.018 -2.136 1.202
H 1.631 -0.018 1.670
H 1.002 -0.087 -0.878
H -0.355 -1.159 -0.472
H -1.849 0.814 -0.221
H -0.466 1.891 -0.453
H -0.215 1.023 -2.833
H -2.971 0.610 -2.173

Product (Å), 0.28 eV from the start
C 2.444 -1.906 1.594
C 0.036 0.744 1.221
O 0.885 1.410 1.707
Cl -1.288 0.084 2.232
C -0.117 0.379 -0.227
C -1.265 1.171 -0.868
C -1.370 0.855 -2.333
N -2.367 0.347 -2.935
H 2.644 -2.543 2.450
H 3.115 -2.171 0.780
H 1.415 -2.053 1.277
H 2.600 -0.867 1.871
H 0.829 0.606 -0.715
H -0.317 -0.689 -0.302
H -2.205 0.936 -0.370
H -1.072 2.239 -0.745
H -0.491 1.085 -2.935
H -3.128 0.173 -2.276

Changing bonds at start, saddle and product (Å; atoms numbered as listed): C1-C2 1.51, 1.91, 3.60; O3-H12 0.96, 1.35, 2.86; C1-H12 2.54, 1.34, 1.09